Loss of carbon dioxide: 6 computed examples (gas phase, electronic energies; products apart; closed-shell steps only; machine-learned potential)

barrier, reaction energy in kcal/mol
CC(C)(C)C1=CC1C(=O)O>>CC(C)(C)C1=CC1.O=C=O  40.4 ± 0.4  0.8 ± 0.4
O=C(O)C1C=C1Br>>BrC1=CC1.O=C=O  41.1 ± 0.5  -2.2 ± 0.5
C=CC(Cl)OC(=O)F>>FC/C=C/Cl.O=C=O  53.4 ± 0.6  -7.8 ± 0.6
O=C(O)CC1=CC1>>CC1=CC1.O=C=O  75.0 ± 0.3  -7.0 ± 0.3
O=C(O)CCSCC(=O)O>>CCSCC(=O)O.O=C=O  77.8 ± 0.7  -3.9 ± 0.7
CC(=O)NC1=CC1CC(=O)O>>CC(=O)NC1=CC1C.O=C=O  78.7 ± 0.8  -1.0 ± 0.8